Calculated barriers (electronic energies, gas phase; closed-shell steps only; ±2 kJ/mol)

{
  "reactant": "CC(C)(C)/C(N)=C\\O",
  "reactions_kj_mol": [
    {
      "product": "C.CC(C)=C(N)C=O",
      "barrier": 256,
      "type": "loss of methane"
    }
  ]
}